Lowest calculated barriers found (electronic energies, gas phase; products apart; closed-shell steps only; from a machine-learned potential, ±3 kJ/mol)

Reactions of CS(=O)(=O)n1cccc1
* CS(=O)(=O)C1C=CC=N1, barrier 200 kJ/mol, energy change +53 kJ/mol  ([1,5] shift of a group)
* C=S(=O)(O)n1cccc1, barrier 287 kJ/mol, energy change +214 kJ/mol  ([1,3] hydrogen shift)


Reactions of CC(=O)Cn1cccc1
* CC(=O)CC1C=CC=N1, barrier 256 kJ/mol, energy change +33 kJ/mol  ([1,5] shift of a group)
* C/C(O)=C\n1cccc1, barrier 274 kJ/mol, energy change +42 kJ/mol  ([1,3] hydrogen shift)
* C=C1CN2C=CCC2O1, barrier 312 kJ/mol, energy change +91 kJ/mol
* C=C([O-])C[N+]1=CCC=C1, barrier 314 kJ/mol, energy change +259 kJ/mol  (hydrogen shift)
* C/C([O-])=C/[N+]1=CC=CC1, barrier 327 kJ/mol, energy change +118 kJ/mol  ([1,3] hydrogen shift)
* C.O=C=Cn1cccc1, barrier 352 kJ/mol, energy change +145 kJ/mol  (loss of methane)